Computed reactions and their energies (electronic energies, gas phase; relative to separate molecules; products apart, ions in contact; closed-shell steps only)

Reactions of C1=NOCCO1.O=C1C(=O)C1Cl
1. C1=[NH+]OCCO1.O=C1C([O-])=C1Cl; ΔE = -1.7 ± 0.8 kcal/mol
Reactions of CC(C)COP(=O)(O)O
1. CC(C)C[OH+]P(=O)([O-])O; ΔE = +29.9 ± 0.6 kcal/mol
2. CC(C)COP(=O)([O-])[OH2+]; ΔE = +32.5 ± 0.6 kcal/mol
3. C=C(C)C.O=P(O)(O)O; ΔE = +13.1 ± 0.6 kcal/mol
Reactions of C=C(N)C(C)(C)/C=C/C
1. CCC1CC(=N)C1(C)C; ΔE = -0.5 ± 0.6 kcal/mol
2. C/C=C/C(C)(C)C(C)=N; ΔE = -3.4 ± 0.6 kcal/mol
3. [CH-]=C([NH3+])C(C)(C)/C=C/C; ΔE = +71.0 ± 0.6 kcal/mol
4. C/C=C/C(C)C.C=C=N; ΔE = +29.8 ± 0.6 kcal/mol
Reactions of O=C(O)COP(=O)(O)O.OO
1. O=C1COP(O)(O)(O)O1.OO; ΔE = +10.2 ± 0.8 kcal/mol
2. O=C(O)COP(O)(O)(O)OO; ΔE = +8.9 ± 0.8 kcal/mol
3. O=C(O)CO.O=P(O)(O)OO; ΔE = +5.5 ± 0.8 kcal/mol
Reactions of CSC(=S)C1=CCC(C)C1
1. C=S.CC1CCC(=C=S)C1; ΔE = +43.3 ± 0.7 kcal/mol
2. C=C[C@@]1(C(=S)SC)C[C@@H]1C; ΔE = +27.4 ± 0.7 kcal/mol
Reactions of S=C(Cl)C1=C(Cl)CCS1
1. ClC1=C2SCCC2(Cl)S1; ΔE = +10.2 ± 0.6 kcal/mol
2. S=C=C1SCCC1(Cl)Cl; ΔE = +7.9 ± 0.6 kcal/mol
3. ClS[C]C1=C(Cl)CCS1; ΔE = +23.5 ± 0.6 kcal/mol
4. C/C=C(/Cl)C(=S)C(=S)Cl; ΔE = +19.1 ± 0.6 kcal/mol
Reactions of CBC(=C=S)OC
1. C=[O+]/C(BC)=C/[S-]; ΔE = +29.4 ± 0.5 kcal/mol
2. COC1B(C)C1=S; ΔE = +26.3 ± 0.5 kcal/mol
3. C=O.CBC#CS; ΔE = +17.4 ± 0.5 kcal/mol
Reactions of C#CC(=C)/C=N/CON
1. C#CC(=C)CN=C.N=O; ΔE = +31.1 ± 2.1 kcal/mol
2. C#CC(=C)C1NCON1; ΔE = -8.6 ± 0.6 kcal/mol
3. C#C/C(C)=C\N=C\ON; ΔE = -13.1 ± 0.6 kcal/mol